Calculated reactions, lowest barriers found (gas phase, no zero-point energy; products apart; ±1.8 kJ/mol)

product, barrier, reaction energy (kJ/mol)

Start: CC(C)C(N)S
CC(C)C([NH3+])[S-]	130	+91
CC(C)C=N.S	171	+68
CC(C)=CN.S	199	+71
CCC.NC=S	312	+30
C[C@@H](N)[C@H](C)S	338	-1
CC(C)C(=N)S.[H][H]	431	+108

Start: C=CC(=C)C(C)(C)C=C
C=CC(C)(C)C1=CCC1	182	+25
CC1(C)C2=CCCC1C2	259	+124
C#CC=C.CC=C(C)C	286	+138
C=C1C=CC(C)C1(C)C	380	-99

Start: CCN(C)C(S)/N=C(/C)N
CC[NH+](C)C([S-])/N=C(/C)N	107	+25
C/C=N\C.CC(N)/N=C/S	220	+106
C/C=N\C.CC(N)/N=C\S	284	+112
C=C.CNC(S)/N=C(/C)N	302	+90
C.CCN(C)C(S)N=C=N	419	+99